Calculated reactions, lowest barriers found (gas phase, electronic energies; products apart; ±0.7 kcal/mol)

COC1=C=NCSC1C#N

| product | reaction energy (kcal/mol) | barrier (kcal/mol) | kind |
|---|---|---|---|
| C=S.CO/C(C#N)=C/C#N | -14.0 | 11.6 | retro-[4+2] cycloaddition |
| C=NC#COC.N#CC=S | 38.1 | 43.2 | retro-[4+2] cycloaddition |
| CO.N#CC1=C=C=NCS1 | 36.6 | 68.1 | loss of methanol |
| C=O.N#CC1C#CNCS1 | 35.4 | 77.8 | loss of formaldehyde |